Calculated reaction energies (gas phase, electronic energies; products apart, ions in contact; closed-shell steps only; from a machine-learned potential, ±3 kJ/mol)

**CC#C/C(OC)=C(\F)Cl**
- C=O.CC=C=C=C(F)Cl: ΔE +89 kJ/mol  (loss of formaldehyde)
- C=C=C=C(OC)C(F)Cl: ΔE +19 kJ/mol  ([1,5] hydrogen shift)
- CC#CC(=O)C(C)(F)Cl: ΔE -117 kJ/mol  ([1,3] shift of a group)
- C=CC1=C(OC)C1(F)Cl: ΔE +27 kJ/mol
- COC(C)=C=C=C(F)Cl: ΔE +25 kJ/mol  ([1,3] shift of a group)
- C=[O+][C-](C#CC)C(F)Cl: ΔE +146 kJ/mol  ([1,4] hydrogen shift)

**C#CC(N)(CC(=C)O)SS**
- C=C(O)CC=C=C(N)SS: ΔE -10 kJ/mol  ([3,3] sigmatropic shift)
- C#C[C@]1(N)C[C@](C)(O)SS1: ΔE -56 kJ/mol
- C=C1CC(=O)CC1(N)SS: ΔE -182 kJ/mol
- C=C1CC(N)(SS)C(=C)O1: ΔE -120 kJ/mol
- NC1(SS)C=CCC(O)=C1: ΔE -165 kJ/mol

**NC/N=C(/CCCl)SN**
- N.N/C=N/C(=S)CCCl: ΔE -38 kJ/mol  (loss of ammonia)
- C=C/C(=N/CN)SN.Cl: ΔE +80 kJ/mol  (loss of hydrogen chloride)

**CCC(/C=C/O)/C=C/OC**
- CC[C@H]1[C@@H](C=O)[C@H]1COC: ΔE -1 kJ/mol
- CCC(/C=C/OC)CC=O: ΔE -29 kJ/mol  ([1,3] hydrogen shift)
- C=C.CO/C=C/C=C/CO: ΔE +107 kJ/mol  (loss of ethylene)
- CC[C@H]1[C@@H](C=O)[C@@H]1COC: ΔE -5 kJ/mol
- CCC1=C[C@H](O)[C@H](OC)C1: ΔE -70 kJ/mol
- C#CO.CC/C=C/COC: ΔE +212 kJ/mol
- CO/C=C/[C@H]1CC[C@@H](O)C1: ΔE -59 kJ/mol

**C[C@H]1CN[C@](C)(Cl)[Si@H]1CN**
- CC1=[NH+]C[C@H](C)[Si@@H]1CN.[Cl-]: ΔE +18 kJ/mol  (dissociation)
- C[C@H]1CN[C@](C)(Cl)[Si-]1C[NH3+]: ΔE +199 kJ/mol  ([1,3] hydrogen shift)
- C[C-]1C[NH2+][C@](C)(Cl)[Si@H]1CN: ΔE +256 kJ/mol  (hydrogen shift)
- C[C@H]1CN[C@](C)(Cl)[Si@@]1(C)N: ΔE -161 kJ/mol

**CC1N=C(C(O)=C=S)ON1**
- C/C(N)=N/C(=O)C(O)=C=S: ΔE -226 kJ/mol
- CC1N=C(C(=O)C=S)ON1: ΔE -22 kJ/mol  ([1,3] hydrogen shift)
- CC1=N/C(=C(\O)C=S)ON1: ΔE -72 kJ/mol  ([1,5] hydrogen shift)
- CC1=N/C(=C(/O)C=S)ON1: ΔE -87 kJ/mol  ([1,5] hydrogen shift)